Loss of hydrogen: 6 computed examples (gas phase, no zero-point energy; closed-shell steps only; machine-learned potential)

(barrier; kcal/mol)
C1[SiH2]P1 | C1[SiH]=P1.[H][H] | 70.9 ± 0.2
NC([SiH3])CO | OCC1N[SiH2]1.[H][H] | 77.7 ± 0.3
CC(O)(F)CP | CC1(F)CPO1.[H][H] | 81.6 ± 0.4
CC(C)(C)OC(O)CS | CC(C)(C)OC(=O)CS.[H][H] | 85.6 ± 0.7
OCNOCF | O=CNOCF.[H][H] | 91.5 ± 0.5
N=C(Br)OCO | N=C(Br)OC=O.[H][H] | 94.9 ± 0.5